Calculated reactions and barriers (gas phase, no zero-point energy; reactants and products apart)

reactant: ON=[C:4]=[CH:3]C(O)(O)[C:2](O)=[CH2:1]
product: O/N=[C:4]1/[CH2:1][C@:2]2(O)C(O)(O)[C@@H:3]21
bonds: formed C1–C4, C2–C3
barrier: 144 ± 3 kJ/mol
reaction energy: +5 ± 3 kJ/mol

reactant: C=C(O)[C:1](C=C=NO)([OH:2])[OH:3]
product: C=C(O)[C:1](C=C=NO)=[O:2].[OH2:3]
bonds: broken C1–O3, O2–H4; formed O3–H4
barrier: 192 ± 3 kJ/mol
reaction energy: +6 ± 3 kJ/mol

reactant: C=C(C(O)(O)C=[C:2]=[N:3]O)[OH:1]
product: C=C1C(O)(O)C=[C:2]([NH:3]O)[O:1]1
bonds: broken O1–H4; formed O1–C2, N3–H4
barrier: 214 ± 3 kJ/mol
reaction energy: -57 ± 3 kJ/mol

* * *

reactant: C/[N:2]=C(\[NH2:3])[CH:4]=[O:5].N#CS/[CH:1]=C\Br
product: C[NH:2]C(=[NH:3])[CH:4](/[C:1](=C/Br)SC#N)[OH:5]
bonds: broken C1–H6, N3–H7; formed C1–C4, H6–N2, O5–H7
barrier: 111 ± 4 kJ/mol
reaction energy: -69 ± 4 kJ/mol

reactant: C/[N:3]=C(/C=O)[NH2:4].N#CS/[CH:1]=[CH:2]\Br
product: C[N:3](C(C=O)=[NH:4])[CH:2](Br)[CH2:1]SC#N
bonds: broken N4–H5; formed C1–H5, C2–N3
barrier: 177 ± 9 kJ/mol
reaction energy: -77 ± 4 kJ/mol

reactant: Br/C=C\S[C:2]#[N:1].C/[N:3]=C(/C=O)[NH2:4]
product: C[N:3](C(C=O)=[NH:4])[C:2](S/C=C\Br)=[NH:1]
bonds: broken N4–H5; formed N1–H5, C2–N3
barrier: 200 ± 4 kJ/mol
reaction energy: -23 ± 4 kJ/mol

reactant: Br/C=C\S[C:2]#[N:1].C/N=C(/C=O)[NH2:3]
product: C/N=C(/C=O)[NH:3][C:2](S/C=C\Br)=[NH:1]
bonds: broken N3–H4; formed N1–H4, C2–N3
barrier: 260 ± 4 kJ/mol
reaction energy: -46 ± 4 kJ/mol